Isomers, calculated energies in kcal/mol (gas phase, no zero-point energy; best shapes found; machine-learned potential, ±0.6 kcal/mol)

C[C@H]1ON[Si@@]12OCS2  0.0
C1C[Si]2(NO2)SCO1  4.5
C[C@H]1OCS[Si@@]12NO2  7.3
C=C[Si]1(SCO)NO1  10.0

---

O=C1CCC(F)C1  0.0
O=C1CC(CF)C1  22.5
OC1=CC(CF)C1  36.1

---

NOC(=O)C(O)CO  0.0
NO[C@]1(O)OC[C@H]1O  20.4
NO/C(O)=C(\O)CO  26.4

---

CCCC(=O)[SiH](C)OC  0.0
CC/C=C(\O)[SiH](C)OC  3.5
C=C(OCC)[SiH](C)OC  11.6